Isomers by computed energy, kJ/mol (gas phase, electronic energies; best shapes found)

C=COC1CC=NO1 < C=CO/C=C/C=N/O < C=CC(C=O)CN=O < C=CO/C=C/C=[NH+]\[O-] < C=CO/C=C/CN=O
0, 57 ± 2, 81 ± 2, 84 ± 2, 141 ± 2

---

C#CC1(C(=C)C=C)SC1=O < C#CC1(C(=C)C=C)OC1=S < C#CC1(C2=CCC2)OC1=S
0, 74 ± 3, 104 ± 3

---

C=C(C=O)CC(C)(C)[SiH3] < C=C(C)CC(C)([SiH3])C=O < C=C1COCC(C)([SiH3])C1 < C=C(C)COCC(=C)[SiH3] < C=C([SiH3])CC(=C)COC
0, 2 ± 3, 10 ± 3, 89 ± 3, 97 ± 3

---

C=C1CC(=O)OC1C < C=C1C(=O)COC1C < C=C1[C@H](C)O[C@@H]2O[C@H]12 < CC1C/C1=C/OC=O < C=CC(=C)[C@H]1O[C@H]1O
0, 80 ± 1, 165 ± 1, 168 ± 1, 191 ± 1